Computed barriers and reaction energies (electronic energies, gas phase; reactants and products apart; closed-shell steps only; from a machine-learned potential)

CC[C@H]1[CH2:1][C@@:2]1([C@](C)(O)CC)[Cl:3] → CC[C@H]1[CH:1]=[C:2]1[C@](C)(O)CC.[ClH:3] (loss of hydrogen chloride): broken C1-H4, C2-Cl3; formed Cl3-H4; activation energy 64 ± 1 kcal/mol, reaction energy 43 ± 1 kcal/mol

CC[C@H]1C[C@]1(Cl)[C@:1](C)([OH:2])[CH2:3]C → CC[C@H]1C[C@]1(Cl)/[C:1](C)=[CH:3]/C.[OH2:2] (loss of water): broken C1-O2, C3-H4; formed O2-H4; activation energy 71 ± 1 kcal/mol, reaction energy 14 ± 1 kcal/mol

CC[C@@](C)(O)[C@:3]1(Cl)[C@@H:1](CC)[CH2:2]1 → CC[C@@](C)(O)[C@@H:3](Cl)[C:1](CC)=[CH2:2] (rearrangement): broken C1-H4, C2-C3; formed C3-H4; activation energy 75 ± 1 kcal/mol, reaction energy -6 ± 1 kcal/mol

CC[C@H]1C[C@:1]1(Cl)[C@@:2](C)(CC)[OH:3] → CC[C:2](C)=[O:3].CC[C@H]1C[C@H:1]1Cl (fragmentation): broken C1-C2, O3-H4; formed C1-H4; activation energy 85 ± 1 kcal/mol, reaction energy 12 ± 1 kcal/mol

CO[Si@H:1](S)[O:2][C@@:3](F)(OC)[Br:4] → CO[C:3](F)=[O:2].CO[SiH:1](S)[Br:4] (fragmentation): broken Si1-O2, C3-Br4; formed Si1-Br4; activation energy 30 ± 1 kcal/mol, reaction energy -6 ± 1 kcal/mol

CO[Si@H:1](S)[O:2][C@:3](F)(Br)[O:4]C → CO[SiH:1](S)[O:4]C.F[C:3](Br)=[O:2] (fragmentation): broken Si1-O2, C3-O4; formed Si1-O4; activation energy 30 ± 1 kcal/mol, reaction energy 8 ± 1 kcal/mol

CO[Si@H]([SH:1])[O:2][C@](F)(Br)OC → CO[Si@H]([S-:1])[OH+:2][C@](F)(Br)OC ([1,3] hydrogen shift): broken S1-H3; formed O2-H3; activation energy 44 ± 1 kcal/mol, reaction energy 35 ± 1 kcal/mol

CO[Si@H](S)O[C@@:1](Br)([F:2])[O:3][CH3:4] → CO[SiH](S)O[C:1](Br)=[O:3].[F:2][CH3:4] (loss of fluoromethane): broken C1-F2, O3-C4; formed F2-C4; activation energy 74 ± 1 kcal/mol, reaction energy 0 ± 1 kcal/mol

CO[C@@](F)(Br)O[Si@@H:3](S)[O:2][CH3:1] → COC(F)(Br)O[SiH2:3]S.[CH2:1]=[O:2] (loss of formaldehyde): broken C1-H4, O2-Si3; formed Si3-H4; activation energy 76 ± 1 kcal/mol, reaction energy 52 ± 1 kcal/mol

CO[C@@](F)(Br)O[Si@@H:3](S)[O:2][CH3:1] → COC(F)(Br)O[Si:3](S)=[O:2].[CH4:1] (loss of methane): broken C1-O2, Si3-H4; formed C1-H4; activation energy 83 ± 1 kcal/mol, reaction energy 17 ± 1 kcal/mol

C/C(=[N:1]\C)[CH2:2][C:3](C)(CF)[CH3:4] → CC([NH:1]C)=[CH2:2].C[C:3](CF)=[CH2:4] (fragmentation): broken C2-C3, C4-H5; formed N1-H5; activation energy 56 ± 1 kcal/mol, reaction energy 26 ± 1 kcal/mol

C/C(=[N:1]\C)[CH2:2]C(C)(C)CF → C/C([NH:1]C)=[CH:2]/C(C)(C)CF ([1,3] hydrogen shift): broken C2-H3; formed N1-H3; activation energy 65 ± 1 kcal/mol, reaction energy 5 ± 1 kcal/mol

CC(C)(CF)C/C(=[N:1]/C)[CH3:2] → CC(C)(CF)CC([NH:1]C)=[CH2:2] (rearrangement): broken C2-H3; formed N1-H3; activation energy 79 ± 1 kcal/mol, reaction energy 1 ± 1 kcal/mol

C/N=C(\C)C[C:1](C)([CH3:2])[CH2:3][F:4] → C/N=C(\C)C[C:1](C)([CH2:3][CH3:2])[F:4] (rearrangement): broken C1-C2, C3-F4; formed C1-F4, C2-C3; activation energy 81 ± 1 kcal/mol, reaction energy -5 ± 1 kcal/mol

C/N=C(\C)C[C:1](C)([CH3:2])[CH2:3]F → C/N=C(\C)C[C:1](C)=[CH2:2].F[CH3:3] (loss of fluoromethane): broken C1-C3, C2-H4; formed C3-H4; activation energy 93 ± 2 kcal/mol, reaction energy 26 ± 1 kcal/mol

C/N=C(\C)C[C:1](CF)([CH3:2])[CH3:3] → C/N=C(\C)C[C:1](CF)=[CH2:2].[CH4:3] (loss of methane): broken C1-C3, C2-H4; formed C3-H4; activation energy 93 ± 2 kcal/mol, reaction energy 22 ± 1 kcal/mol

C/C([SH:1])=[N:2]\CO.OC(CCl)[C:4]#[CH:3] → CC(=[S:1])[N:2](CO)[C:4](C(O)CCl)=[CH2:3] (addition): broken S1-H5; formed N2-C4, H5-C3; activation energy 26 ± 1 kcal/mol, reaction energy -50 ± 1 kcal/mol

C/[C:1](S)=N\[CH2:2]O.OC(CCl)[C:4]#[CH:3] → C[C@@:1](S)(/N=[CH:2]/O)/[CH:3]=[CH:4]/[C@@H](O)CCl (addition): broken C2-H5; formed C1-C3, H5-C4; activation energy 34 ± 1 kcal/mol, reaction energy -46 ± 1 kcal/mol

C[C@H]1N=C1OCC[C@@H:1]([OH:2])[SH:3] → CC1N=C1OCC[CH:1]=[S:3].[OH2:2] (loss of water): broken C1-O2, S3-H4; formed O2-H4; activation energy 42 ± 1 kcal/mol, reaction energy 14 ± 1 kcal/mol

C[C@H]1N=C1OCC[C@@H:1]([OH:2])[SH:3] → CC1N=C1OCC[CH:1]=[O:2].[SH2:3] (loss of hydrogen sulfide): broken C1-S3, O2-H4; formed S3-H4; activation energy 49 ± 1 kcal/mol, reaction energy 12 ± 1 kcal/mol

O[C@H](S)CCOC1=[N:3][C@H:2]1[CH3:1] → OC(S)CCOC([CH:2]=[CH2:1])=[NH:3] (rearrangement): broken C1-H4, C2-N3; formed N3-H4; activation energy 55 ± 2 kcal/mol, reaction energy -28 ± 1 kcal/mol

CO[C:2]1=[N:3]OC1.ON1[C@H]([OH:1])[C@@H]1S → CO[C@:2]1([O:1][C@@H]2[C@H](S)N2O)CO[NH:3]1 (addition): broken O1-H4; formed O1-C2, H4-N3; activation energy 34 ± 1 kcal/mol, reaction energy -9 ± 1 kcal/mol